Hydrogen transfer between molecules, calculated barrier and reaction energy (electronic energies, gas phase; relative to separate molecules; products in contact)

barrier, reaction energy in eV
FC1=NCN=N1.ON=C1CCC1 → Fc1ncn[n-]1.O[NH+]=C1CCC1: 0.34 ± 0.04, -0.37 ± 0.04
CN1NC=C1N=O.N/C=C(\O)PCl → CN1NCC1=[N+]=O.N/C=C(\[O-])PCl: 0.90 ± 0.04, -0.13 ± 0.04
N=CSCN.O=C=C1CC=N1 → N=CSC=[NH2+].O=C=C1CC[N-]1: 2.28 ± 0.09, 1.74 ± 0.09
CNC1CN1.N/N=C(\O)S → CNC1C[NH2+]1.N/N=C(\O)[S-]: -0.08 ± 0.03, -0.27 ± 0.03
FCC#CN=S.SC1C=NC1 → FC=C=C=N[S-].SC1C=[NH+]C1: 0.78 ± 0.09, 0.26 ± 0.09
CC1=C(O)NN1.O=NC1=CN1 → CC1=C(O)N[NH2+]1.[O-]/N=C1C=N\1: 0.32 ± 0.03, 0.09 ± 0.03